Computed reactions, easiest found (gas phase, no zero-point energy; reactants and products apart; machine-learned potential)

product, barrier, reaction energy (kJ/mol)

Nc1ccccc1.Sc1ccco1
N[C@]1([C@@H]2C=COC2=S)C=CC=CC1	134 ± 4	71 ± 4
NC1=CC=C[C@H]2[C@@H]1[C@@H]1C=C[C@@]2(S)O1	159 ± 4	77 ± 4

---

C=[N+]=[N-].O=Cc1ccc(C(F)(F)F)cc1
O=CC1=C[C@H]2N=NC[C@@]2(C(F)(F)F)C=C1	91 ± 4	-27 ± 4
O=CC1=CC=C(C(F)(F)F)[C@H]2CN=N[C@@H]12	94 ± 4	-23 ± 4
O=C[C@]12C=CC(C(F)(F)F)=C[C@H]1N=NC2	108 ± 4	-3 ± 4
C=NNc1cc(C=O)ccc1C(F)(F)F	254 ± 4	-81 ± 4

---

C=C=C(N)/N=C(/C)C#CCl
C=C1C(Cl)=C=C(C)N=C1N	65 ± 3	-118 ± 3
C=C1C(N)=NC(C)=C1[C]Cl	78 ± 3	-96 ± 3

---

O=CO.Oc1ccccc1
O=C1C=CC=CC1C(O)O	135 ± 2	62 ± 2
OC(O)Oc1ccccc1	158 ± 2	3 ± 2
O=COC1C=C(O)C=CC1	197 ± 2	72 ± 2
O[C@H]1O[C@@]2(O)C=C[C@@H]1C=C2	203 ± 2	140 ± 2
O=COC1C=CC=C(O)C1	206 ± 2	70 ± 2
OC1=C[C@H]2C=C[C@@H]1[C@H](O)O2	225 ± 2	155 ± 2
O=COC1C=CC(O)=CC1	226 ± 2	80 ± 2

---

CNC.O=[N+]([O-])c1ccco1
CN(C)c1ccco1.O=NO	129 ± 3	-54 ± 3
CN(C)[C@H]1C=C[C@H]([N+](=O)[O-])O1	154 ± 3	-64 ± 3
CN(C)C1C=C([N+](=O)[O-])OC1	241 ± 3	-10 ± 3

---

N#Cc1ccc(C=O)cc1.c1c[nH]cn1
N#CC1=C[C@H]2C(C=O)=C[C@@H]1[C@H]1N=CN[C@H]12	176 ± 4	58 ± 4
N#CC1=CC(c2c[nH]cn2)C(C=O)=CC1	254 ± 4	15 ± 4
N=C=C1C=CC(C=O)=CC1c1c[nH]cn1	332 ± 4	116 ± 4